[1,4] hydrogen shift, calculated reaction energy (electronic energies, gas phase; closed-shell steps only)

(reaction energy; kcal/mol)
COC(=C=S)CS → C=[O+]/C(=C/[S-])CS: +24.0 ± 2.1
C#CCC/[O+]=C(\O)CSC → C#CCCOC(=O)C[SH+]C: +4.4 ± 0.7
C=NC(=O)N(C)N → C=N[C-](O)[N+](C)=N: +25.8 ± 0.5
C=C=NCCl → CC#[N+][CH-]Cl: +22.7 ± 0.4
C=CN(C)CC(=C)O → C=C(O)[CH-]/[N+](C)=C\C: +24.8 ± 0.6
C/N=C(\Cl)[BH2-][C@@H](C#[NH+])[C@H]1CO1 → C/[NH+]=C(\Cl)[BH2-]C(=C=N)C1CO1: -14.2 ± 0.8